Isomers, calculated energies in eV (gas phase, electronic energies; best shapes found; ±0.02 eV)

C/C(N)=C(\C=N)C=O < C=C(N)/C(C=O)=C\N < CC(N)C1=CNC1=O
0.00, 0.45, 1.17

CCC(=O)N(N)CC < C=C(CO)N(N)CC < CCN(N)C1(O)CC1 < CC[NH+](N)C1([O-])CC1 < CC[NH+](N)C1(O)[CH-]C1
0.00, 1.34, 1.52, 2.66, 4.30